Addition: 6 computed examples (electronic energies, gas phase; relative to separate molecules; closed-shell steps only)

barrier, reaction energy in kJ/mol
C=P.NCC(N)=O → CPOC(=N)CN: 85 ± 2, -89 ± 2
CN.CN=[N+]=[N-] → C/N=N/[N-][NH2+]C: 102 ± 2, +95 ± 2
C=C(C)CN.C=CC(=C)C → C=CC(C)(C)CC(=C)CN: 170 ± 3, -73 ± 3
C=P(C)(C)C.NCN → CP(C)(C)(C)C(N)N: 179 ± 3, +17 ± 2
O=C/C=C/c1ccc(Cl)cc1.P → O=C/C=C/[C@@]1(P)C=C[C@@H](Cl)C=C1: 228 ± 4, +58 ± 4
C#N.CC(=O)OCN → CC(=O)OCNC=N: 244 ± 2, -54 ± 2